Calculated reactions, lowest barriers found (gas phase, no zero-point energy; products apart)

Reactions of C=NSC(C)(O)C#CC
* C=NS.CC#CC(C)=O, barrier 204 ± 3 kJ/mol; ΔE 53 ± 3 kJ/mol
* CC#CC(C)=O.CN=S, barrier 207 ± 3 kJ/mol; ΔE 112 ± 9 kJ/mol
* C=C(O)C#CC.CN=S, barrier 237 ± 3 kJ/mol; ΔE 154 ± 9 kJ/mol
* C=NSC(=C)C#CC.O, barrier 311 ± 3 kJ/mol; ΔE 54 ± 3 kJ/mol  (loss of water)
* C#CC.C=NSC(C)=O, barrier 316 ± 3 kJ/mol; ΔE 32 ± 3 kJ/mol
* C.C=NSC(=O)C#CC, barrier 387 ± 3 kJ/mol; ΔE 31 ± 3 kJ/mol  (loss of methane)

Reactions of N/C(O)=C1\CC1N=C=S
* N=C=S.NC(=O)C1=CC1, barrier 122 ± 3 kJ/mol; ΔE 54 ± 3 kJ/mol
* N.O=C=C1CC1N=C=S, barrier 173 ± 3 kJ/mol; ΔE 66 ± 3 kJ/mol  (loss of ammonia)

Reactions of C=C=CC(=O)C(F)NN
* C=C=C[C@@]1(F)O[C@@H]1NN, barrier 165 ± 3 kJ/mol; ΔE 90 ± 3 kJ/mol
* C=C=CC(=O)/C=N/N.F, barrier 195 ± 3 kJ/mol; ΔE 15 ± 3 kJ/mol  (loss of hydrogen fluoride)
* C=C=C[C@@]1(O)[C@H](F)N1N, barrier 209 ± 3 kJ/mol; ΔE 110 ± 3 kJ/mol
* C=C=C/C(O)=C(\F)NN, barrier 237 ± 3 kJ/mol; ΔE 47 ± 3 kJ/mol
* C=C=C[C@@]1(O)NN[C@@H]1F, barrier 251 ± 3 kJ/mol; ΔE 62 ± 3 kJ/mol

Reactions of C=C1CC2=C1COC2
* C=C=C1COCC1=C, barrier 162 ± 1 kJ/mol; ΔE -37 ± 1 kJ/mol  (ring opening)
* C=C1CC(C=O)C1=C, barrier 224 ± 8 kJ/mol; ΔE -78 ± 1 kJ/mol
* C[C@@]12C[C@@]13COC=C32, barrier 310 ± 1 kJ/mol; ΔE 163 ± 1 kJ/mol
* CC1=CC2=C1COC2, barrier 357 ± 1 kJ/mol; ΔE 134 ± 1 kJ/mol  ([1,3] hydrogen shift)